[1,3] hydrogen shift, calculated barrier and reaction energy (gas phase, electronic energies; closed-shell steps only)

(barrier, reaction energy; kcal/mol)
- NC(S)N1CCCP1 → NC([S-])[NH+]1CCCP1: 32 ± 1, 15 ± 1
- CC(=O)C(C)[BH2-][S+]=C=C(N)ON → CC(=O)C(C)[BH2-]/[S+]=C\C(=N)ON: 42 ± 1, -15 ± 1
- CC(=S)C#CCN(C)C → C=C(S)C#CCN(C)C: 60 ± 1, 4 ± 1
- C=C(C)N(CC)C(Cl)[SiH2]C → C=C(C)[NH+](CC)C(Cl)[SiH-]C: 64 ± 1, 57 ± 1
- CC(=O)NCOC(=O)OCS(C)=O → C=C(O)NCOC(=O)OCS(C)=O: 70 ± 1, 25 ± 1
- CC(OC(=O)C=S)C(=O)F → CC(OC(O)=C=S)C(=O)F: 72 ± 2, 33 ± 1
- C[C@@H]1[C@@H](C(=O)F)[C@]1(C)O → C[C@@H]1/C(=C(/O)F)[C@]1(C)O: 83 ± 1, 38 ± 1